Easiest reactions found, calculated (gas phase, no zero-point energy; products apart; ±0.6 kcal/mol)

reactant: C=C=C(S)[C@]1(C)N[C@@H]1N
product: C=CC(=S)[C@]1(C)N[C@@H]1N
barrier: 46 kcal/mol
reaction energy: -15 kcal/mol

reactant: C=C=C(S)[C@]1(C)N[C@@H]1N
product: C=C1NC1N.CC#CS
barrier: 70 kcal/mol
reaction energy: 36 kcal/mol

reactant: C=C=C(S)[C@]1(C)N[C@@H]1N
product: C=C=C(S)C(=C)C(N)N
barrier: 72 kcal/mol
reaction energy: -8 kcal/mol